Computed reactions, easiest found (electronic energies, gas phase; products apart; closed-shell steps only)

# N[C@@H]1C=C[C@H](Br)C=C1
- NC1=CC(Br)C=CC1: activation energy 46 ± 1 kcal/mol   ΔE = -8 ± 1 kcal/mol
- N[C@H]1[C@H]2C=C(Br)C[C@@H]12: activation energy 67 ± 1 kcal/mol   ΔE = 13 ± 1 kcal/mol
- N[C@H]1[C@@H]2C=C(Br)C[C@H]12: activation energy 70 ± 1 kcal/mol   ΔE = 12 ± 1 kcal/mol
- C=CC(Br)/C=C\C=N: activation energy 78 ± 2 kcal/mol   ΔE = 19 ± 1 kcal/mol
- Br[C@H]1C=C[C@H]2N[C@H]2C1: activation energy 81 ± 1 kcal/mol   ΔE = 14 ± 1 kcal/mol

# C=C(C)[C@@H]1C=C[C@H](COC)C=C1
- COC[C@@H]1C=C[C@@]2(C=C1)C[C@H]2C: activation energy 64 ± 2 kcal/mol   ΔE = 4 ± 1 kcal/mol
- C=C1C[C@H]2C[C@@H]1C=C[C@H]2COC: activation energy 70 ± 2 kcal/mol   ΔE = -10 ± 1 kcal/mol

# CC(=O)C[C@@H]1C=C[C@H](Br)C=C1
- C=C(C)O[C@H]1C=CC=C[C@H]1Br: activation energy 53 ± 1 kcal/mol   ΔE = 20 ± 1 kcal/mol
- CC(=O)CC1=CC(Br)C=CC1: activation energy 54 ± 1 kcal/mol   ΔE = -1 ± 1 kcal/mol
- C=C1C[C@H]2C=C[C@@H](Br)[C@H](C2)O1: activation energy 71 ± 1 kcal/mol   ΔE = 7 ± 1 kcal/mol
- CC1=C[C@H]2C=C[C@@H](Br)[C@H](C2)O1: activation energy 75 ± 1 kcal/mol   ΔE = 3 ± 1 kcal/mol
- C=C(O)C[C@@H]1C=C[C@H](Br)C=C1: activation energy 94 ± 1 kcal/mol   ΔE = 13 ± 1 kcal/mol

# NC1C=CCC=C1
- N.c1ccccc1: activation energy 42 ± 1 kcal/mol   ΔE = -21 ± 1 kcal/mol
- N[C@H]1[C@H]2C=CC[C@@H]12: activation energy 63 ± 1 kcal/mol   ΔE = 12 ± 1 kcal/mol
- NC1=C[C@H]2C[C@H]2C1: activation energy 65 ± 1 kcal/mol   ΔE = 6 ± 1 kcal/mol
- N[C@H]1[C@@H]2C=CC[C@H]12: activation energy 67 ± 1 kcal/mol   ΔE = 11 ± 1 kcal/mol
- C1=C[C@H]2N[C@H]2CC1: activation energy 80 ± 1 kcal/mol   ΔE = 12 ± 1 kcal/mol
- N[C@H]1C=C[C@@H]2C[C@H]12: activation energy 91 ± 2 kcal/mol   ΔE = 11 ± 1 kcal/mol
- NC1=CCCC=C1: activation energy 113 ± 2 kcal/mol   ΔE = -5 ± 1 kcal/mol